Calculated relative energies of isomers, kcal/mol (electronic energies, gas phase; best shapes found; ±0.6 kcal/mol)

| isomer | energy |
|---|---|
| C/N=C1\C=C(C)C1C | 0.0 |
| C/C=C(/C)C=C=NC | 2.0 |
| C/C=C(\C)C=C=NC | 2.5 |
| C=NC1=C[C@H](C)[C@H]1C | 5.6 |
| C=N[C]C(C)C(=C)C | 27.5 |
| CNC1=CC(C)=C1C | 35.3 |

| isomer | energy |
|---|---|
| CCC(CC)C(C)=S | 0.0 |
| CC/C(C)=C(/S)CC | 1.9 |
| CCC(CC)=C(C)S | 2.0 |

| isomer | energy |
|---|---|
| BC1CNC(=O)O1 | 0.0 |
| BC1CN=C(O)O1 | 14.5 |
| BC(O)CN=C=O | 14.9 |

| isomer | energy |
|---|---|
| COC1=CC[C@H](C)[C@@H]1F | 0.0 |
| C=CC(F)/C(=C\C)OC | 22.0 |
| C=C[C@]1(OC)[C@H](C)[C@H]1F | 33.9 |
| CO[C@@]12[C@@H](C)C[C@@H]1[C@@H]2F | 34.2 |